Ring closure (ring of 4), calculated (gas phase, no zero-point energy; closed-shell steps only; from a machine-learned potential)

reaction energy, barrier in kcal/mol
C=C=C1CCCC(=C)C1=S | C=C1CCCC2=C1SC2=C | -13.2 ± 0.7 | 18.2 ± 0.7
C=C(C(C)=S)C(C)CC | CCC(C)C1=C(C)SC1 | 0.0 ± 0.6 | 29.6 ± 0.6
C=C(/C=C/N)SC | CSC1=CC(N)C1 | 11.6 ± 0.5 | 35.7 ± 0.5
C=CC(=C=CC)CO | C/C=C1/CC=C1CO | -3.6 ± 0.3 | 39.4 ± 0.3
C=C/N=C(\C)C(=C)CC | C=C(CC)C1(C)CC=N1 | 8.6 ± 0.6 | 42.9 ± 0.6
C=C(/C=C/CF)OCCl | FCC1C=C(OCCl)C1 | 8.7 ± 0.6 | 44.7 ± 0.6
CC(C)=C/C(O)=N/C=O | CC1(C)C=C(O)N1C=O | 20.1 ± 0.7 | 46.9 ± 0.6
C=CC1=COBC1O | O[C@@H]1BO[C@H]2CC=C12 | 20.7 ± 0.6 | 47.6 ± 0.6
C=NCC(=C)/C(C)=N/C | C=[N+]1CC(=C(C)[N-]C)C1 | 56.4 ± 0.7 | 58.7 ± 0.6
O=Cc1ccccc1 | C1=CC2=COC2C=C1 | 64.7 ± 0.4 | 71.3 ± 0.4